Easiest reactions found, calculated (electronic energies, gas phase; relative to separate molecules; ±0.6 kcal/mol)

{"reactant": "CC(=O)CN=C=S.[SiH4]", "reactions_kcal_mol": [{"product": "CC(CN=C=S)O[SiH3]", "barrier": 34.8, "reaction_energy": -40.8, "type": "addition"}, {"product": "CC(=O)CN([SiH3])C=S", "barrier": 36.2, "reaction_energy": -32.6, "type": "addition"}, {"product": "CC(=O)C/N=C/S[SiH3]", "barrier": 42.9, "reaction_energy": -25.4, "type": "addition"}, {"product": "CC1CN([SiH3])C(=S)O1", "barrier": 49.6, "reaction_energy": -43.0}]}